Calculated reactions and barriers (electronic energies, gas phase; reactants and products apart; closed-shell steps only)

CC1C[S:1][CH2:2][CH2:3]C1=N → CC(C[SH:1])C(=N)[CH:3]=[CH2:2] (rearrangement): broken S1–C2, C3–H4; formed S1–H4; Ea = 3.38 ± 0.02 eV, energy change 0.90 ± 0.02 eV

N=C1CC[S:4][CH2:3][CH:2]1[CH3:1] → N=C1CC[S:4][CH:2]1[CH2:3][CH3:1] (rearrangement): broken C1–C2, C3–S4; formed C1–C3, C2–S4; Ea = 4.26 ± 0.03 eV, energy change 0.12 ± 0.02 eV

CC1C[S:1][CH2:2][CH2:3]C1=N → C[C@@H]1C[S:1][C@@H:3]([CH3:2])C1=N (rearrangement): broken S1–C2, C3–H4; formed S1–C3, C2–H4; Ea = 4.31 ± 0.03 eV, energy change 0.05 ± 0.02 eV

CC1CSC[CH2:1][C:2]1=[NH:3] → CC(CSC[CH3:1])[C:2]#[N:3] (rearrangement): broken C1–C2, N3–H4; formed C1–H4; Ea = 4.33 ± 0.02 eV, energy change 0.18 ± 0.02 eV

C[CH:1]1CSCC[C:2]1=[NH:3] → C[CH2:1]CSCC[C:2]#[N:3] (rearrangement): broken C1–C2, N3–H4; formed C1–H4; Ea = 4.33 ± 0.02 eV, energy change 0.25 ± 0.02 eV

O[C@:1]12[CH2:2][NH:3][O:4][C@H:5]1[CH2:6]2 → O[C:1]([CH:5]=[O:4])=[CH2:6].[CH2:2]=[NH:3] (fragmentation): broken C1–C2, N3–O4, C5–C6; Ea = 1.57 ± 0.02 eV, energy change -1.32 ± 0.02 eV

O[C@:1]12C[NH:2][O:3][C@H:4]1C2 → O[C:1]1(C[CH:4]=[O:3])C[NH:2]1 (rearrangement): broken C1–C4, N2–O3; formed C1–N2; Ea = 1.61 ± 0.09 eV, energy change -1.60 ± 0.02 eV

C1NO[C@@H]2[C@@:2]1([OH:1])[CH2:3]2 → C1NOC([CH3:3])[C:2]1=[O:1] (rearrangement): broken O1–H4, C2–C3; formed C3–H4; Ea = 2.95 ± 0.02 eV, energy change -1.12 ± 0.02 eV

C1NO[C@@H:3]2C[C@:2]12[OH:1] → C1NO[CH2:3]C[C:2]1=[O:1] (rearrangement): broken O1–H4, C2–C3; formed C3–H4; Ea = 3.13 ± 0.02 eV, energy change -1.09 ± 0.02 eV

O[C@:1]12C[NH:2]O[C@H:3]1C2 → O[C:1]12C[N:2]1O[CH2:3]C2 (rearrangement): broken C1–C3, N2–H4; formed C1–N2, C3–H4; Ea = 3.57 ± 0.02 eV, energy change -0.18 ± 0.02 eV

C1[C@@H]2ON[CH2:3][C@:2]12[OH:1] → C1C2ON[CH:3]=[C:2]12.[OH2:1] (loss of water): broken O1–C2, C3–H4; formed O1–H4; Ea = 3.85 ± 0.02 eV, energy change 2.11 ± 0.02 eV

C[P:2](C(CO)=[CH2:1])[CH2:3][OH:4] → C/[P:2]=C(\CO)[CH3:1].[CH2:3]=[O:4] (loss of formaldehyde): broken P2–C3, O4–H5; formed C1–H5; Ea = 1.82 ± 0.02 eV, energy change 0.95 ± 0.02 eV

C=C(CO)[P:1](C)[CH2:2][OH:3] → C=C(CO)[PH:1]C.[CH2:2]=[O:3] (loss of formaldehyde): broken P1–C2, O3–H4; formed P1–H4; Ea = 2.41 ± 0.02 eV, energy change 1.01 ± 0.02 eV

CP(C[OH:3])[C:2](CO)=[CH2:1] → CP1C[O:3][C:2]1(CO)[CH3:1] (rearrangement): broken O3–H4; formed C1–H4, C2–O3; Ea = 2.73 ± 0.03 eV, energy change 0.14 ± 0.02 eV

CP(CO)[C:2](C[OH:3])=[CH2:1] → CP(CO)[C:2]1([CH3:1])C[O:3]1 (rearrangement): broken O3–H4; formed C1–H4, C2–O3; Ea = 3.02 ± 0.03 eV, energy change 0.47 ± 0.02 eV

CP(C[OH:3])[C:2](CO)=[CH2:1] → CP1C[O:3][CH2:1][CH:2]1CO (rearrangement): broken O3–H4; formed C1–O3, C2–H4; Ea = 3.08 ± 0.02 eV, energy change -0.40 ± 0.02 eV

C=C(CO)[P:1](C)[CH2:2][OH:3] → C=C(CO)[P:1](C)(=[CH2:2])[OH:3] ([1,2] shift of a group): broken C2–O3; formed P1–O3; Ea = 3.12 ± 0.03 eV, energy change -0.15 ± 0.02 eV

CC/C(=C/[OH:1])C(C)=[NH:2] → CC/C(C=[O:1])=C(\C)[NH2:2] ([1,5] hydrogen shift): broken O1–H3; formed N2–H3; Ea = 1.08 ± 0.02 eV, energy change -0.60 ± 0.02 eV

CC/[C:1](=C/[OH:2])C(C)=N → CC[CH:1](C=[O:2])C(C)=N ([1,3] hydrogen shift): broken O2–H3; formed C1–H3; Ea = 2.73 ± 0.02 eV, energy change -0.22 ± 0.02 eV

CC/C(=C/O)C([CH3:1])=[NH:2] → CC/C(=C/O)C(=[CH2:1])[NH2:2] ([1,3] hydrogen shift): broken C1–H3; formed N2–H3; Ea = 2.87 ± 0.02 eV, energy change 0.04 ± 0.02 eV

CC/C(=C/[OH:1])[C:2](=N)[CH3:3] → CCC(C=[O:1])=[C:2]=N.[CH4:3] (loss of methane): broken O1–H4, C2–C3; formed C3–H4; Ea = 3.10 ± 0.02 eV, energy change 0.77 ± 0.02 eV

CC/[C:1](=C/O)[C:2](C)=[NH:3] → CC/[CH:1]=C/O.C[C:2]#[N:3] (fragmentation): broken C1–C2, N3–H4; formed C1–H4; Ea = 4.66 ± 0.03 eV, energy change 0.37 ± 0.02 eV

CCO[C@@H:1]1[CH2:2][C@H:3](C)[CH2:4]1 → CCO[CH:1]=[CH2:4].C[CH:3]=[CH2:2] (retro-[2+2] cycloaddition): broken C1–C2, C3–C4; Ea = 2.96 ± 0.09 eV, energy change 0.86 ± 0.01 eV

CCO[C@@H:1]1C[C@H:3](C)[CH2:2]1 → CCO[CH2:1]C[C:3](C)=[CH2:2] (rearrangement): broken C1–C2, C3–H4; formed C1–H4; Ea = 3.46 ± 0.01 eV, energy change -0.02 ± 0.01 eV

CCO[C@H:1]1C[C@@H:2](C)[CH2:3]1 → CCO[C:1](C[CH2:2]C)=[CH2:3] (rearrangement): broken C1–H4, C2–C3; formed C2–H4; Ea = 3.61 ± 0.09 eV, energy change -0.34 ± 0.01 eV

CCO[C@@H]1C[C@H:1]([CH3:2])[CH2:3]1 → CCOC(C[CH:1]=[CH2:2])[CH3:3] (rearrangement): broken C1–C3, C2–H4; formed C3–H4; Ea = 4.26 ± 0.02 eV, energy change -0.06 ± 0.01 eV

C=C1C(O)[N:2]([OH:3])C(Cl)=C(C)[CH2:1]1 → C=C1C(O)[N:2]=C(Cl)C(C)=[CH:1]1.[OH2:3] (loss of water): broken C1–H4, N2–O3; formed O3–H4; Ea = 2.02 ± 0.04 eV, energy change -1.37 ± 0.03 eV

C=C1C[C:1](C)=C(Cl)[N:2]([OH:3])[CH:4]1[OH:5] → C=C(C[C:1]1(C)C(Cl)=[N:2]1)[CH:4]=[O:5].[OH2:3] (loss of water): broken N2–O3, N2–C4, O5–H6; formed C1–N2, O3–H6; Ea = 2.31 ± 0.03 eV, energy change 0.19 ± 0.03 eV

C=C1C[C:1](C)=[C:2](Cl)N(O)C1[OH:3] → C=C1C[C@@:1]2(C)[C@@H:2](Cl)N(O)[C@@H]1[O:3]2 (rearrangement): broken O3–H4; formed C1–O3, C2–H4; Ea = 3.34 ± 0.03 eV, energy change -0.11 ± 0.03 eV

C[CH2:4][CH2:3][S:2]C#[CH:1] → C(=[CH2:1])=[S:2].C[CH:4]=[CH2:3] (loss of propene): broken S2–C3, C4–H5; formed C1–H5; Ea = 1.79 ± 0.02 eV, energy change 0.40 ± 0.02 eV

C(SCC[CH3:2])#[CH:1] → [C]1SCC[CH2:2][CH2:1]1 (rearrangement): broken C2–H3; formed C1–C2, C1–H3; Ea = 2.74 ± 0.02 eV, energy change 0.40 ± 0.02 eV

C#C[S:1][CH2:2][CH2:3]C → C#C[SH:1].C[CH:3]=[CH2:2] (loss of propene): broken S1–C2, C3–H4; formed S1–H4; Ea = 3.01 ± 0.09 eV, energy change 1.09 ± 0.02 eV

CC[CH2:2]SC#[CH:1] → CC/[CH:2]=[S+]\[C-]=[CH2:1] ([1,4] hydrogen shift): broken C2–H3; formed C1–H3; Ea = 3.02 ± 0.02 eV, energy change 1.48 ± 0.02 eV

C1C[CH:2]=C1[PH2:1].CNC1[CH:3]=[C:4]1N → CN[C@@H]1[CH2:3][C@@:4]1(N)[C@@H:2]1CCC1=[PH:1] (addition): broken P1–H5; formed C2–C4, H5–C3; Ea = 0.75 ± 0.03 eV, energy change -2.11 ± 0.03 eV